Isomers, calculated energies in kJ/mol (gas phase, electronic energies; best shapes found)

isomer,energy
C/C(=C/Cl)C(N)=O,0
C/C(=C/Cl)C(=N)O,51 ± 2
CC(=C=N)C(O)Cl,129 ± 2
CC1=C(O)NC1Cl,146 ± 2

isomer,energy
COC(=S)NC(C)=O,0
COC(=S)/N=C(\C)O,46 ± 2
C=C(O)NC(=S)OC,72 ± 2
CO/C(S)=N\C(C)=O,74 ± 2

isomer,energy
N=C(S)C=C=C=O,0
O=C=C=C/C=[NH+]/[S-],55 ± 2
O=C=C=CC1NS1,94 ± 2

isomer,energy
CN(S)PC(Cl)=C=O,0
CN(S)POC#CCl,114 ± 2
CN([S-])P[O+]=C=CCl,200 ± 9

isomer,energy
CC(/C=N/O)CN,0
C/C(=C/NO)CN,49 ± 2
CC(CN)CN=O,68 ± 2
C[C@@H]1CN[C@H]1NO,72 ± 2

isomer,energy
CCPCCC(=O)F,0
FC1CCPCCO1,51 ± 2
O=CCCPCCF,88 ± 2
C=CPCCC(O)F,92 ± 2
C=PCCOC(C)F,120 ± 2
C=PCCC(F)OC,133 ± 2

isomer,energy
C[C@@H]1OC[C@@H]2C[C@@H]21,0
C1C[C@@H]2C[C@@H]2CO1,17 ± 1
C=COCC(=C)C,48 ± 1
C=COC/C=C/C,52 ± 1
C=CO/C=C/CC,53 ± 1
C=COCC1CC1,81 ± 1

isomer,energy
CC1CC(=C=CBr)SC1=O,0
C[C@@]12C[C@]1(/C=C/Br)SC2=O,37 ± 3
C[C@@]12C[C@]1(/C=C\Br)SC2=O,39 ± 3
CC1=C(O)SC(=C=CBr)C1,79 ± 3
C=C1C[C@@]2(/C=C/Br)S[C@@]12O,128 ± 3
CC(=C=O)CC(S)=C=CBr,134 ± 3

isomer,energy
C/C(=C(/F)CN)C(C)C,0
CCC/C(C)=C(\F)CN,1 ± 3
CC(C)[C@@H](C)[C@]1(F)CN1,37 ± 3

isomer,energy
C/C=C(\C=C=O)S[SiH3],0
CCC(=C=C=O)S[SiH3],55 ± 2
C[C@@H]1C(=C=O)[C@@H]1S[SiH3],83 ± 2